Computed reactant, transition state and product (gas phase, no zero-point energy; from a machine-learned potential, ±3 kJ/mol)

NC(N)SCOO → NC=[NH2+].OOC[S-] (dissociation)

Start (Å)
N -1.52 1.70 0.72
C -0.81 0.73 -0.07
N -0.54 1.26 -1.37
S 0.72 0.21 0.87
C 1.34 -1.10 -0.21
O 0.50 -2.23 -0.25
O 0.59 -2.86 1.04
H -1.60 1.39 1.68
H -1.04 2.58 0.72
H -1.42 -0.17 -0.18
H 0.25 1.89 -1.37
H -0.37 0.53 -2.05
H 2.34 -1.36 0.13
H 1.37 -0.75 -1.24
H 0.14 -2.20 1.60

Saddle point (Å), 92 kJ/mol above the start
N -1.72 0.91 0.94
C -1.30 0.37 -0.18
N -1.01 1.04 -1.26
S 1.69 0.68 0.61
C 1.88 -0.84 -0.33
O 0.67 -1.64 -0.36
O 0.26 -1.82 1.03
H -1.79 0.30 1.74
H -1.57 1.89 1.12
H -1.26 -0.71 -0.23
H -0.75 2.01 -1.19
H -0.52 0.52 -1.97
H 2.68 -1.46 0.08
H 2.06 -0.67 -1.40
H 0.63 -0.97 1.40

Product (Å), 26 kJ/mol from the start
N -1.61 -0.14 0.46
C -1.81 0.05 -0.81
N -1.03 0.81 -1.53
S 1.20 1.38 0.49
C 1.93 -0.23 0.10
O 1.16 -1.32 0.62
O 1.13 -1.16 2.06
H -2.14 -0.82 0.97
H -0.74 0.26 0.86
H -2.66 -0.43 -1.28
H -0.18 1.21 -1.05
H -1.22 0.93 -2.51
H 2.94 -0.29 0.50
H 1.94 -0.44 -0.97
H 1.04 -0.18 2.12

Bond lengths, start to saddle to product (Å; atoms in order): C2–S4 1.87, 3.10, 3.54


C/N=C1\C(Cl)=C(N)NC2CN12 → C/N=C1\C(Cl)=C([NH-])[NH2+]C2CN12 ([1,3] hydrogen shift)

Start (Å)
C 0.40 -0.33 -2.91
N 0.40 -1.19 -1.74
C -0.12 -0.80 -0.66
C -0.85 0.44 -0.34
Cl -1.96 1.15 -1.47
C -0.65 1.03 0.86
N -1.03 2.32 1.18
N 0.02 0.37 1.87
C 0.13 -1.05 1.77
C 1.31 -1.70 1.13
N 0.02 -1.67 0.47
H 1.27 -0.57 -3.51
H 0.41 0.74 -2.67
H -0.49 -0.52 -3.53
H -1.37 2.42 2.12
H -1.61 2.77 0.49
H 0.80 0.87 2.27
H -0.39 -1.59 2.55
H 2.07 -1.03 0.73
H 1.65 -2.67 1.46

Saddle point (Å), 216 kJ/mol above the start
C 0.64 -0.28 -2.89
N 0.56 -1.11 -1.71
C -0.08 -0.69 -0.70
C -0.87 0.54 -0.52
Cl -1.99 1.09 -1.72
C -0.85 1.14 0.70
N -1.42 2.09 1.42
N 0.07 0.57 1.71
C -0.01 -0.88 1.75
C 1.15 -1.67 1.24
N -0.08 -1.53 0.46
H 1.56 -0.52 -3.42
H 0.63 0.79 -2.67
H -0.19 -0.49 -3.56
H -0.64 1.40 2.35
H -2.17 2.63 1.03
H 1.01 0.90 1.56
H -0.67 -1.25 2.52
H 2.01 -1.11 0.88
H 1.35 -2.65 1.63

Product (Å), 150 kJ/mol from the start
C 0.64 -0.26 -2.87
N 0.53 -1.10 -1.69
C -0.11 -0.66 -0.68
C -0.89 0.54 -0.48
Cl -1.92 1.18 -1.72
C -0.96 1.18 0.75
N -1.56 2.17 1.31
N 0.04 0.58 1.72
C -0.02 -0.89 1.76
C 1.15 -1.65 1.24
N -0.09 -1.52 0.48
H 1.53 -0.56 -3.42
H 0.71 0.80 -2.62
H -0.22 -0.39 -3.53
H -0.22 1.01 2.61
H -2.22 2.59 0.67
H 0.97 0.90 1.47
H -0.69 -1.24 2.53
H 2.00 -1.07 0.90
H 1.37 -2.63 1.63

Bond lengths, start to saddle to product (Å; atoms in order): N7–H15 1.01, 1.40, 2.20; N8–H15 2.49, 1.26, 1.02